Computed reactions, easiest found (gas phase, no zero-point energy; from a machine-learned potential, ±0.7 kcal/mol)

# C[C@@]12N[Si@]1(C)[C@]2(C)N=O
* C[Si-]=[N+]=C(C)/C(C)=N\O, Ea = 15.9 kcal/mol, reaction energy -31.4 kcal/mol